Calculated reaction energies (electronic energies, gas phase; relative to separate molecules; ±4 kJ/mol)

reaction, reaction energy (kJ/mol)
CN=C=C=CP.NSC1=NCS1 >> C/N=C(/C=C/P)NSC1=NCS1  -192
CN=C=C=CP.NSC1=NCS1 >> C/N=C(\C#CP)C1(SN)NCS1  -105